Calculated reaction path (gas phase, no zero-point energy; from a machine-learned potential, ±0.04 eV)

O=C(CC(=O)C(F)(F)F)c1ccco1 → O=C=CC(=O)C(F)(F)F.c1ccoc1

Reactant (Å):
O -2.05 0.73 -0.71
C -1.70 -0.41 -0.64
C -1.05 -1.05 0.57
C -0.45 -0.01 1.49
O -0.97 0.28 2.55
C -1.90 -1.36 -1.84
F -0.70 -1.70 -2.33
F -2.52 -2.48 -1.45
F -2.60 -0.80 -2.80
C 0.79 0.60 1.02
C 1.55 0.41 -0.10
C 2.64 1.31 -0.00
C 2.46 1.98 1.16
O 1.35 1.57 1.80
H -1.83 -1.59 1.12
H -0.31 -1.78 0.24
H 1.35 -0.30 -0.89
H 3.45 1.44 -0.70
H 3.02 2.76 1.65

Transition state (Å), 3.05 eV above it:
O -1.05 -0.02 -1.63
C -1.27 -0.94 -0.85
C -1.23 -0.87 0.58
C -0.93 0.40 1.27
O -1.44 0.86 2.25
C -1.49 -2.34 -1.46
F -0.31 -2.86 -1.81
F -2.07 -3.19 -0.61
F -2.24 -2.27 -2.55
C 0.48 0.80 0.77
C 0.93 1.49 -0.37
C 2.20 2.01 -0.06
C 2.42 1.69 1.26
O 1.40 1.00 1.78
H -1.75 -1.63 1.14
H 0.37 -0.51 0.52
H 0.39 1.55 -1.30
H 2.86 2.56 -0.70
H 3.25 1.87 1.91

Product (Å), at +0.86 eV:
O -1.64 0.16 -1.36
C -1.76 -0.71 -0.53
C -1.63 -0.56 0.90
C -1.22 0.62 1.36
O -0.87 1.63 1.77
C -1.99 -2.16 -1.00
F -0.81 -2.78 -1.10
F -2.73 -2.85 -0.13
F -2.58 -2.20 -2.18
C 1.69 -0.09 -0.11
C 1.49 1.04 -0.83
C 2.03 2.11 -0.03
C 2.50 1.53 1.10
O 2.30 0.19 1.08
H -1.80 -1.36 1.60
H 1.46 -1.13 -0.29
H 1.02 1.11 -1.79
H 2.06 3.15 -0.28
H 2.98 1.92 1.98

Bond lengths, start to saddle to product (Å; atoms in order): C3–H16 1.09, 1.64, 3.36; C4–C10 1.46, 1.54, 3.33; C10–H16 2.74, 1.34, 1.07